Calculated reaction energies (electronic energies, gas phase; reactants and products apart; from a machine-learned potential, ±0.6 kcal/mol)

Start: C=C=C/C=C(\C)C(C)(F)CBr

| product | reaction energy (kcal/mol) |
|---|---|
| C=C/C=C\C(=C)C(C)(F)CBr | -11.4 |
| C=C=C[C@H]1[C@H](Br)[C@](C)(F)[C@@H]1C | +2.0 |
| C=C/C=C/[C@]1(C)[C@@H](Br)[C@@]1(C)F | -1.0 |

Start: C/N=N/C1=CS1.CC(O)CSN

| product | reaction energy (kcal/mol) |
|---|---|
| CN/N=C1/S[C@H]1O[C@@H](C)CSN | -39.6 |
| CN/N=C1/S[C@H]1C[C@@H](O)CSN | -50.8 |

Start: C=C(SS)C(F)=C=C=CC

| product | reaction energy (kcal/mol) |
|---|---|
| CC=C=C=C(F)C(C)=S=S | -2.7 |
| CC1C#CC(F)=C(SS)C1 | +15.6 |

Start: CCCN(N)C(C)=S

| product | reaction energy (kcal/mol) |
|---|---|
| C/C(S)=N/N.C=CC | +25.4 |
| CC[CH-]N([NH3+])C(C)=S | +68.5 |
| C=C([S-])[NH+](N)CCC | +30.8 |
| C=CC.CC(=S)NN | +19.9 |

Start: NC(=S)SSS.NCN=C=O

| product | reaction energy (kcal/mol) |
|---|---|
| NCNC(=O)SSSC(N)=S | -23.5 |
| N=C(S)SSS.NCN=C=O | +12.8 |

Start: C=C(C)/C(=C/OC)SC

| product | reaction energy (kcal/mol) |
|---|---|
| COC1CC(C)=C1SC | +4.6 |

Start: NC/C=C(\O)C1=CC1

| product | reaction energy (kcal/mol) |
|---|---|
| C/C=C1\O\C1=C/CN | -0.9 |
| NCCC(O)=C1C=C1 | +10.2 |

Start: BCC(C)(C)CC#C

| product | reaction energy (kcal/mol) |
|---|---|
| C=C1BCC(C)(C)C1 | -36.6 |
| BC=C=C.C=C(C)C | +18.4 |
| BC=C(C)C.C=C=C | +22.5 |
| BCC(=C)C.C=C=C | +25.6 |
| BC.C#CCC(=C)C | +26.3 |